Reactions found by calculation (gas phase, electronic energies; relative to separate molecules; closed-shell steps only; ±4 kJ/mol)

reactant: Cc1nn(C)[nH:1]s[nH]1.O[C@@H]1O[C@H]1[C:3]#[N:2]
product: Cc1nn(C)[n:1]([C:3]([C@@H]2O[C@H]2O)=[NH:2])s[nH]1
bonds: broken N1-H4; formed N1-C3, H4-N2
barrier: 196 kJ/mol
reaction energy: -75 kJ/mol

reactant: Cc1nn(C)[nH]s[nH:1]1.O[C@@H]1O[C@H]1[C:3]#[N:2]
product: Cc1nn(C)[nH]s[n:1]1[C:3]([C@@H]1O[C@H]1O)=[NH:2]
bonds: broken N1-H4; formed N1-C3, H4-N2
barrier: 245 kJ/mol
reaction energy: -44 kJ/mol

* * *

reactant: C/C=C(\C)[Si:1]1([CH3:2])N=CC=[CH:3]N1
product: C/C=C(\C)[Si:1]1=NC=C[CH:3]([CH3:2])N1
bonds: broken Si1-C2; formed C2-C3
barrier: 338 kJ/mol
reaction energy: 155 kJ/mol